Computed reactions and their energies (gas phase, no zero-point energy; products apart; closed-shell steps only; from a machine-learned potential, ±3 kJ/mol)

{
  "reactant": "FC(F)(F)C=C=CCCl",
  "reactions_kj_mol": [
    {
      "product": "C=C/C(Cl)=C\\C(F)(F)F",
      "reaction_energy": -55,
      "type": "[1,3] shift of a group"
    },
    {
      "product": "C=CC#CC(F)(F)F.Cl",
      "reaction_energy": 88,
      "type": "loss of hydrogen chloride"
    },
    {
      "product": "FC(F)=C/C(F)=C/CCl",
      "reaction_energy": 4,
      "type": "[1,3] shift of a group"
    },
    {
      "product": "C=C=C=CC(F)(F)F.Cl",
      "reaction_energy": 106,
      "type": "loss of hydrogen chloride"
    },
    {
      "product": "F.FC(F)=CC#CCCl",
      "reaction_energy": 115,
      "type": "loss of hydrogen fluoride"
    }
  ]
}

{
  "reactant": "CC(=C=S)[C@@H](N)[C@@H](C)[SiH3]",
  "reactions_kj_mol": [
    {
      "product": "CC1=C(S)C[C@@H]([SiH3])[C@@H]1N",
      "reaction_energy": -85
    },
    {
      "product": "CC1=CS[SiH2][C@H](C)[C@@H]1N",
      "reaction_energy": -172
    },
    {
      "product": "C[C@H]1[SiH2]CC(=C=S)[C@H]1N.[H][H]",
      "reaction_energy": 62,
      "type": "loss of hydrogen"
    }
  ]
}